Substituent effects on [R]C1=CC1 with 1,3-butadiene ([4+2] cycloaddition), calculated (gas phase, electronic energies; relative to separate molecules; lowest routes found; ±0.6 kcal/mol)

R = phenyl: C1=C(c2ccccc2)C1.C=CC=C → C1=CC[C@]2(c3ccccc3)C[C@@H]2C1

barrier, reaction energy (kcal/mol)
- dimethylamino  15  -65
- methylsulfonyl  9  -79
- dihydroxyboryl  13  -63
- chloromethyl  14  -72
- phenyl  15  -66
- difluoromethyl  12  -75
- isopropenyl  17  -65
- fluoro  16  -77
- chloro  13  -73
- allyl  13  -69
- hydroxymethyl  12  -71
- oxiranyl  11  -71
- carboxy  10  -75